Computed reactions and their energies (gas phase, no zero-point energy; products apart; ±0.02 eV)

**CNC(=O)OCOC**
1. C/N=C(/O)OCOC; ΔE = 0.86 eV
2. CN=C=O.COCO; ΔE = 0.96 eV
3. CNC1(O)COCO1; ΔE = 0.65 eV
4. COCOC(=N)OC; ΔE = 1.04 eV
5. CN.O=C1COCO1; ΔE = 0.81 eV
6. CN[C]O.COC=O; ΔE = 1.84 eV
7. COCOC1(O)CN1; ΔE = 1.94 eV